Isomers by computed energy, eV (gas phase, no zero-point energy; best shapes found; from a machine-learned potential)

isomer,energy
CC(=O)N(CF)CN(C)C,0.00
CCN(C)N(CF)C(C)=O,0.67 ± 0.03
C=C(O)N(CF)N(C)CC,1.70 ± 0.03

---

isomer,energy
C=CC/C=C/COO,0.00
C[C@@H]1C[C@@H]1/C=C\OO,0.19 ± 0.01
OOC[C@@H]1C[C@H]2C[C@@H]12,0.44 ± 0.01
OOC[C@@H]1C[C@@H]2C[C@H]12,0.47 ± 0.01

---

isomer,energy
CB(S)C(C)C#CCO,0.00
CC(C#CCO)CBS,0.48 ± 0.03
CC(C#CCO)[BH-]1C[SH+]1,1.35 ± 0.03
CC(/C=C1\CO1)[BH-]1C[SH+]1,1.64 ± 0.03

---

isomer,energy
N=Cc1nsc(F)c1F,0.00
N=CN=C=C(F)C(F)=S,1.35 ± 0.03
N=NC=C=C(F)C(F)=S,2.47 ± 0.03
FC(=S)/C(F)=C1/C2NN12,3.67 ± 0.03

---

isomer,energy
C=C/C(O)=C(/Cl)C=C,0.00
C=C1C(Cl)=C(O)C1C,0.37 ± 0.02
C=C=C(Cl)C(=O)CC,0.39 ± 0.02
C=C=C(Cl)/C(O)=C/C,0.79 ± 0.02
C=CC1(O)C(C)=C1Cl,1.54 ± 0.02

---

isomer,energy
C=CC(C)C/C=N/C,0.00
C[C@@H]1C[C@H]2C[C@@H]1N2C,0.33 ± 0.02
CC1CC2[CH-]C1[NH+]2C,2.81 ± 0.02

---

isomer,energy
C=CC(CSC)N=[N+]=[N-],0.00
CSC/C=C/CN=[N+]=[N-],0.02 ± 0.03
CSC[C@@H]1C[C@H]1N=[N+]=[N-],0.28 ± 0.03
CSC/C=C/C=N\N=N,0.39 ± 0.03

---

isomer,energy
CCCN[Si](C)(C)C,0.00
CCC[Si](C)(C)NC,0.20 ± 0.02
CC[CH-][Si](C)(C)[NH2+]C,2.56 ± 0.02

---

isomer,energy
CC1C=NC(=O)C1,0.00
N=CC1CC(=O)C1,1.07 ± 0.02
CC(C=N)C=C=O,1.15 ± 0.02
O[C@]12C[C@H](C=N1)C2,1.58 ± 0.02
N=CC1C=C(O)C1,1.67 ± 0.02
C=C1CC=CNO1,2.68 ± 0.02

---

isomer,energy
CC(Cl)C(N)=O,0.00
CC(O)(Cl)C=N,0.93 ± 0.02
C=C(Cl)C(N)O,1.30 ± 0.02
C[C@@]1(Cl)O[C@@H]1N,1.51 ± 0.02